Calculated reactions (gas phase, electronic energies; relative to the pair in contact; products in contact; machine-learned potential, ±0.4 kcal/mol)

reactant: C=[N+]([O-])[O-:3].[CH3:1][Cl:2]
product: C=[N+]([O-])[O:3][CH3:1].[Cl-:2]
bonds: broken C1–Cl2; formed C1–O3
reaction energy: -7.1 kcal/mol
barrier: 14.1 kcal/mol